FCCl with 7 partners: lowest calculated barriers found (electronic energies, gas phase; relative to the pair in contact; products in contact; ±0.5 kcal/mol)

| partner | products | barrier (kcal/mol) | reaction energy (kcal/mol) |
|---|---|---|---|
| fluoride | FCF.[Cl-] | 5 | -33 |
| acetaldehyde enolate | C=COCF.[Cl-] | 12 | -26 |
| nitrite | O=NOCF.[Cl-] | 15 | -13 |
| bromide | FCBr.[Cl-] | 19 | 8 |
| tert-butyl cation | CC(C)C[Cl+]CF | 20 | 13 |
| protonated formaldehyde | FC[OH+]CCl | 24 | 2 |
| methoxymethyl cation | C[O+](CF)CCl | 36 | -2 |